Calculated reaction energies (gas phase, no zero-point energy; machine-learned potential, ±0.02 eV)

NCB1COC(N)C1
- N=CCB(CN)CO: energy change 0.30 eV
- N=CC[B-]1(CO)C[NH2+]1: energy change 0.10 eV
- NCCB1CC(N)O1: energy change -1.20 eV